Calculated reactions, lowest barriers found (gas phase, no zero-point energy; relative to separate molecules; products apart, ions in contact; closed-shell steps only)

# CC(CN)/C(N)=C/CS
→ C=CC(=N)C(C)CN.S: activation energy 1.38 ± 0.03 eV, energy change 0.86 ± 0.03 eV  (loss of hydrogen sulfide)
→ C/C=C(\N)CCS.C=N: activation energy 2.13 ± 0.03 eV, energy change 1.08 ± 0.03 eV
→ C[C@@H](CN)[C@@H](N)[C@@H]1CS1: activation energy 2.60 ± 0.03 eV, energy change 0.15 ± 0.03 eV
→ C[C@@H]1CN[C@@]1(N)CCS: activation energy 2.76 ± 0.03 eV, energy change 0.42 ± 0.03 eV

# C=C(C)C(O)/C(C)=C\N
→ C/C(C=N)=C(\O)C(C)C: activation energy 2.80 ± 0.03 eV, energy change -0.35 ± 0.03 eV

# NC1(SCO)CO1
→ N=C1CO1.OCS: activation energy 2.37 ± 0.02 eV, energy change 1.09 ± 0.02 eV
→ C=O.NC1(S)CO1: activation energy 2.50 ± 0.02 eV, energy change 0.92 ± 0.02 eV  (loss of formaldehyde)
→ COC(=N)SCO: activation energy 2.50 ± 0.02 eV, energy change -0.73 ± 0.02 eV
→ NC1(CO)COS1: activation energy 3.70 ± 0.03 eV, energy change 0.27 ± 0.02 eV

# CC1(CN)CC(Cl)=COCO1
→ C[C@@]1(CN)C[C@](Cl)(C=O)CO1: activation energy 2.54 ± 0.03 eV, energy change -0.58 ± 0.03 eV  ([1,3] shift of a group)
→ C=O.C[C@@]1(CN)C[C@]1(Cl)C=O: activation energy 2.73 ± 0.04 eV, energy change 1.03 ± 0.04 eV  (loss of formaldehyde)
→ C=C(Cl)COCOC(=C)CN: activation energy 3.16 ± 0.03 eV, energy change 0.87 ± 0.03 eV
→ CC1(CN)C=C=COCO1.Cl: activation energy 3.65 ± 0.03 eV, energy change 1.94 ± 0.03 eV  (loss of hydrogen chloride)

# CCNC(N)(CC)CN
→ CCC(=N)CN.CCN: activation energy 2.35 ± 0.03 eV, energy change 0.64 ± 0.03 eV
→ CC/N=C(/N)CC.[CH2-][NH3+]: activation energy 2.97 ± 0.03 eV, energy change 3.29 ± 0.03 eV
→ C=C.CCC(N)(N)CN: activation energy 3.24 ± 0.03 eV, energy change 0.85 ± 0.03 eV  (loss of ethylene)

# N=C=CC1CO1.O=[S+]N(C#CCl)S[O-]
→ N#C/C=C/COC(Cl)=C=[N+](S[O-])SO: activation energy 0.92 ± 0.10 eV, energy change -2.10 ± 0.10 eV

# CC(C)C[S-]
→ C[C-](C)CS: activation energy 2.39 ± 0.02 eV, energy change 2.17 ± 0.02 eV  ([1,3] hydrogen shift)
→ CC(C)[CH-]S: activation energy 2.82 ± 0.02 eV, energy change 1.94 ± 0.02 eV  ([1,2] hydrogen shift)
→ C=CCS.[CH3-]: activation energy 3.48 ± 0.02 eV, energy change 3.31 ± 0.02 eV

# N1O[C@@H]2S[C@H]12.SN1C=C1
→ O=CC([S-])[NH2+]C1=CN1S: activation energy 1.65 ± 0.03 eV, energy change -2.20 ± 0.03 eV

# BC1=NC(N)(F)N=C1
→ NC1=NC(BF)C=N1: activation energy 2.05 ± 0.03 eV, energy change -2.62 ± 0.02 eV
→ Bc1cnc(F)n1N: activation energy 2.18 ± 0.03 eV, energy change 0.04 ± 0.02 eV  ([1,5] shift of a group)
→ N[C@@]1(F)N=C[C@H]2BN21: activation energy 2.23 ± 0.03 eV, energy change -0.40 ± 0.02 eV
→ BC1=NC(=N)N=C1.F: activation energy 2.31 ± 0.02 eV, energy change 0.57 ± 0.02 eV  (loss of hydrogen fluoride)
→ B/C(C=N)=N/C(=N)F: activation energy 2.85 ± 0.02 eV, energy change 0.86 ± 0.02 eV

# CC(C)(O)OC#CC=N
→ CC(C)=O.N=CC=C=O: activation energy 0.69 ± 0.03 eV, energy change -0.93 ± 0.03 eV  (loss of acetone)
→ C=C(C)O.N=CC=C=O: activation energy 1.23 ± 0.03 eV, energy change -0.45 ± 0.03 eV

# S=C1BSC1
→ B1SC12CS2: activation energy 1.74 ± 0.09 eV, energy change 0.51 ± 0.02 eV
→ [S-]BC1=[S+]C1: activation energy 1.74 ± 0.09 eV, energy change 1.42 ± 0.09 eV  ([1,4] shift of a group)
→ B1S[C@@H]2S[C@H]12: activation energy 2.64 ± 0.09 eV, energy change 0.20 ± 0.02 eV
→ SC1=CSB1: activation energy 3.05 ± 0.02 eV, energy change 0.56 ± 0.02 eV  ([1,3] hydrogen shift)

# CCC1=NC(OC)C=CC1
→ CC[C@@H]1C=C[C@H]2[C@@H](OC)N12: activation energy 2.57 ± 0.03 eV, energy change 1.03 ± 0.03 eV